Easiest reactions found, calculated (electronic energies, gas phase; reactants and products apart; ±0.7 kcal/mol)

Fc1ccc(Cl)o1.O=CC(=O)SN=O
* O=CC(=S)O[C@@]1(F)OC(Cl)=C[C@H]1N=O, barrier 25.8 kcal/mol, ΔE = -5.6 kcal/mol
* O=CC(=O)[C@@H]1C=C(Cl)O[C@]1(F)ON=S, barrier 41.8 kcal/mol, ΔE = -9.2 kcal/mol

CC1(N=O)CC(S)=C1Cl
* C=C(S)/C(Cl)=C(/C)N=O, barrier 26.1 kcal/mol, ΔE = -2.6 kcal/mol  (ring opening)
* CC1=C(Cl)C(S)(N=O)C1, barrier 28.4 kcal/mol, ΔE = +1.5 kcal/mol  ([1,3] shift of a group)
* C[C@@]12C=C(S)[C@]1(Cl)N2O, barrier 50.7 kcal/mol, ΔE = +23.6 kcal/mol

CCC#CC(C)PC
* C=P.CC=C=CCC, barrier 46.4 kcal/mol, ΔE = +30.5 kcal/mol

C=C=C(O)C1=C(N)CC1(C)Br
* C=C=C(O)/C(C(=C)N)=C(/C)Br, barrier 39.7 kcal/mol, ΔE = +6.3 kcal/mol  (ring opening)